Computed reactions and their energies (gas phase, electronic energies; relative to separate molecules; products apart, ions in contact; from a machine-learned potential, ±0.6 kcal/mol)

Start: F[C@@H]1[C@H]2C=C(Cl)[C@@H]1C2
1. F[C@H]1C=C(Cl)[C@H]2C[C@H]21; ΔE = -16.4 kcal/mol  ([1,3] shift of a group)
2. F[C@@H]1C=C[C@]2(Cl)C[C@H]12; ΔE = -14.2 kcal/mol  ([1,3] shift of a group)

---

Start: CC(O)(Br)C=O.N=C1CCC1=N
1. CC(=O)C=O.N=C1CCC1=[NH2+].[Br-]; ΔE = -6.1 kcal/mol  (loss of bromide)
2. C[C@@](O)(Br)[C@@H](O)NC1=CCC1=N; ΔE = -16.3 kcal/mol  (addition)
3. C[C@@](Br)(C=O)ON[C@H]1CCC1=N; ΔE = 27.5 kcal/mol  (addition)

---

Start: CC/C(N)=C/CO
1. C=CC(=N)CC.O; ΔE = 8.7 kcal/mol  (loss of water)
2. CCC(=N)CCO; ΔE = -4.3 kcal/mol
3. C=CC(N)(O)CC; ΔE = -0.3 kcal/mol  ([1,3] shift of a group)
4. CC[C@@H](N)[C@@H]1CO1; ΔE = 16.7 kcal/mol